Easiest reactions found, calculated (electronic energies, gas phase; reactants and products apart; closed-shell steps only)

O=C1OC[SiH2]1.O=CCC(O)O
→ O=CCC(O)O[SiH2]CO.[C-]#[O+]: activation energy 30.3 ± 0.8 kcal/mol   ΔE = -34.5 ± 0.8 kcal/mol
→ C=CO[SiH2]CO[C]O.O=CO: activation energy 33.7 ± 0.8 kcal/mol   ΔE = 7.7 ± 0.8 kcal/mol

C=CCOC(F)(F)CC
→ C=CCF.CCC(=O)F: activation energy 59.1 ± 0.6 kcal/mol   ΔE = 7.5 ± 0.6 kcal/mol
→ C=CCO/C(F)=C/C.F: activation energy 59.6 ± 0.6 kcal/mol   ΔE = 29.6 ± 0.6 kcal/mol  (loss of hydrogen fluoride)
→ C=C=C.CCC(O)(F)F: activation energy 84.4 ± 0.7 kcal/mol   ΔE = 23.9 ± 0.6 kcal/mol
→ C[C@@H]1COC(F)(F)[C@@H]1C: activation energy 90.1 ± 0.7 kcal/mol   ΔE = -18.2 ± 0.6 kcal/mol

C[Si]1(C)OCOC1S
→ C[Si](C)(C=S)OCO: activation energy 40.6 ± 0.6 kcal/mol   ΔE = 6.7 ± 0.6 kcal/mol
→ C[Si](C)(CS)OC=O: activation energy 66.9 ± 0.6 kcal/mol   ΔE = -20.9 ± 0.6 kcal/mol
→ C[SiH](C)C(S)OC=O: activation energy 77.3 ± 0.6 kcal/mol   ΔE = 22.7 ± 0.6 kcal/mol
→ C=[Si](C)OCOCS: activation energy 91.0 ± 0.6 kcal/mol   ΔE = 45.9 ± 0.6 kcal/mol

CCOC(=O)C1(C)CO1
→ C=C.CC1(C(=O)O)CO1: activation energy 53.5 ± 0.4 kcal/mol   ΔE = 18.5 ± 0.4 kcal/mol  (loss of ethylene)
→ CCOC(=O)C(C)C=O: activation energy 56.0 ± 2.0 kcal/mol   ΔE = -19.8 ± 0.4 kcal/mol
→ C=C(CO)C(=O)OCC: activation energy 63.4 ± 0.4 kcal/mol   ΔE = -11.5 ± 0.4 kcal/mol
→ C=C(C)OC(=O)OCC: activation energy 69.3 ± 2.0 kcal/mol   ΔE = -15.4 ± 0.4 kcal/mol
→ CCOC(=O)CC(C)=O: activation energy 70.4 ± 2.0 kcal/mol   ΔE = -25.9 ± 0.4 kcal/mol

C=CCC(C)OSC
→ C=CCSC.CC=O: activation energy 52.2 ± 2.1 kcal/mol   ΔE = -0.6 ± 0.6 kcal/mol  (loss of acetaldehyde)
→ C=CCC(C)O.C=S: activation energy 55.3 ± 0.6 kcal/mol   ΔE = 10.8 ± 0.6 kcal/mol
→ C=C/C=C/C.CSO: activation energy 59.4 ± 0.6 kcal/mol   ΔE = 13.7 ± 0.6 kcal/mol
→ C=CCC=C.CSO: activation energy 62.1 ± 0.6 kcal/mol   ΔE = 20.4 ± 0.6 kcal/mol
→ C=CC.C=COSC: activation energy 63.2 ± 0.6 kcal/mol   ΔE = 25.6 ± 0.6 kcal/mol  (loss of propene)

C=C(S)CNC.N=C=C=CNN
→ CNCC(=S)CC(C=C=N)NN: activation energy 14.7 ± 0.9 kcal/mol   ΔE = -25.3 ± 0.9 kcal/mol  (addition)
→ CNCC(C)(S)NNC=C=C=N: activation energy 57.6 ± 0.8 kcal/mol   ΔE = -19.5 ± 0.8 kcal/mol  (addition)

C/C([O-])=C/C(=O)CC(=O)O
→ CC(=O)CC(=O)CC(=O)[O-]: activation energy 9.9 ± 0.4 kcal/mol   ΔE = -5.3 ± 0.4 kcal/mol  ([1,5] hydrogen shift)
→ C=C([O-])CC(=O)CC(=O)O: activation energy 73.5 ± 0.4 kcal/mol   ΔE = 19.8 ± 0.4 kcal/mol  ([1,3] hydrogen shift)
→ CC(=O)C1O[C-](O)CC1=O: activation energy 81.5 ± 0.5 kcal/mol   ΔE = 75.7 ± 0.5 kcal/mol  (ring closure (ring of 5))

NNC1=C(S)B2CCN2CC1
→ NN/C1=C(\S)BCC/N=C/C1: activation energy 51.4 ± 0.8 kcal/mol   ΔE = 40.2 ± 0.8 kcal/mol
→ N/N=C1/CCN2CC[B-]2=C1[SH2+]: activation energy 60.2 ± 0.8 kcal/mol   ΔE = 37.7 ± 0.8 kcal/mol  ([1,4] hydrogen shift)

C=CCCC(C)SC
→ C=C(C)SC.C=CC: activation energy 55.9 ± 0.6 kcal/mol   ΔE = 19.6 ± 0.6 kcal/mol  (loss of propene)
→ C=CC/C=C\C.CS: activation energy 68.4 ± 0.6 kcal/mol   ΔE = 24.1 ± 0.6 kcal/mol  (loss of methanethiol)
→ C=CCCC=C.CS: activation energy 73.2 ± 0.6 kcal/mol   ΔE = 25.1 ± 0.6 kcal/mol  (loss of methanethiol)
→ CC1CCCCCS1: activation energy 91.1 ± 0.6 kcal/mol   ΔE = -17.3 ± 0.6 kcal/mol
→ C=CCCCCSC: activation energy 94.0 ± 0.8 kcal/mol   ΔE = 1.9 ± 0.6 kcal/mol
→ CSC1(C)CCCC1: activation energy 96.9 ± 0.6 kcal/mol   ΔE = -17.0 ± 0.6 kcal/mol

CN(N)C#N.CNNP(C)N
→ CC(=N)N(C)N.CNNP=N: activation energy 67.1 ± 0.8 kcal/mol   ΔE = -1.3 ± 0.8 kcal/mol

C/C=C(\CS)NC(C)CO
→ C/C=C/O.CCC(=N)CS: activation energy 55.1 ± 0.7 kcal/mol   ΔE = 12.7 ± 0.7 kcal/mol
→ C=CCO.CCC(=N)CS: activation energy 58.4 ± 0.7 kcal/mol   ΔE = 18.2 ± 0.7 kcal/mol
→ CC/C(CS)=N/C(C)CO: activation energy 62.5 ± 0.7 kcal/mol   ΔE = -4.6 ± 0.7 kcal/mol  ([1,3] hydrogen shift)
→ C=C(C)N/C(=C/C)CS.O: activation energy 76.7 ± 0.7 kcal/mol   ΔE = 9.2 ± 0.7 kcal/mol  (loss of water)
→ C[C@@H]1CO[C@@H](C)[C@H](CS)N1: activation energy 79.2 ± 0.7 kcal/mol   ΔE = -11.9 ± 0.7 kcal/mol
→ C/C=C(\CS)NCC.C=O: activation energy 103.1 ± 0.7 kcal/mol   ΔE = 21.5 ± 0.7 kcal/mol  (loss of formaldehyde)

C=CC1=C(C(C)(C)C)N1
→ C/C=C1N=C\1C(C)(C)C: activation energy 39.6 ± 0.6 kcal/mol   ΔE = -21.2 ± 0.6 kcal/mol  ([1,5] hydrogen shift)
→ C/C=C1/NC12CC2(C)C: activation energy 60.3 ± 0.6 kcal/mol   ΔE = -8.2 ± 0.6 kcal/mol
→ C=CC1=NC1C(C)(C)C: activation energy 75.7 ± 2.1 kcal/mol   ΔE = -28.5 ± 0.7 kcal/mol  ([1,3] hydrogen shift)